Calculated reactions, lowest barriers found (gas phase, no zero-point energy; reactants and products apart; machine-learned potential, ±2 kJ/mol)

**CCC1CNCC1=S**
→ C=C.SC1=CCNC1: barrier 216 kJ/mol   energy change 130 kJ/mol
→ CCC1=C(S)CNC1: barrier 218 kJ/mol   energy change 7 kJ/mol
→ C=NC/C(S)=C\CC: barrier 225 kJ/mol   energy change 73 kJ/mol
→ CC[C@H]1C=[NH+]C[C@H]1[S-]: barrier 257 kJ/mol   energy change 118 kJ/mol
→ CCC1CNC=C1S: barrier 269 kJ/mol   energy change -1 kJ/mol


**C=CC(N)(N)N.CC(C=O)CS**
→ C/C(=C\OCCC(N)(N)N)CS: barrier 173 kJ/mol   energy change -42 kJ/mol